Calculated reactions, lowest barriers found (gas phase, electronic energies; products apart)

From CNC1(C)CS1

| product | reaction energy (kcal/mol) | barrier (kcal/mol) | kind |
|---|---|---|---|
| C/N=C(\C)CS | -0.9 ± 0.4 | 20.3 ± 0.4 |  |
| C/[NH+]=C(\C)C[S-] | 11.2 ± 0.4 | 20.5 ± 0.4 | ring opening |
| C=C(CS)NC | 0.6 ± 0.4 | 36.0 ± 0.4 |  |
| CNC(C)C=S | 6.9 ± 0.4 | 40.9 ± 0.4 |  |
| C/N=C(\C)SC | -4.1 ± 0.4 | 60.2 ± 2.0 |  |
| CC1(CS)CN1 | 9.8 ± 0.4 | 68.9 ± 0.4 |  |

* * *

From CCC#C/N=C\S

| product | reaction energy (kcal/mol) | barrier (kcal/mol) | kind |
|---|---|---|---|
| CCC=C=NC=S | -5.2 ± 0.5 | 21.2 ± 0.5 | [1,5] hydrogen shift |
| S.[C-]#[N+]C#CCC | 28.0 ± 0.5 | 66.4 ± 0.5 | loss of hydrogen sulfide |
| S/C=N\[C]C1CC1 | 24.4 ± 0.5 | 83.3 ± 0.5 |  |